Computed reactions and their energies (gas phase, no zero-point energy)

product, reaction energy (kcal/mol)

# O[C@]12CC[C@@]1(F)N2
NC1(F)CCC1=O	-28.9 ± 0.5
OC1=[NH+][C-](F)CC1	7.0 ± 2.1
OC1CCC(F)=N1	-42.0 ± 0.5
NC1(F)CC=C1O	-16.6 ± 0.5
CCC1(F)NC1=O	-13.2 ± 0.5